Calculated reaction energies (gas phase, electronic energies; relative to separate molecules; machine-learned potential, ±0.8 kcal/mol)

Reactant: B/C(=C/C)CN.C#CC(=N)SBr
Product: B/C(=C/C)C[NH2+]C=C=C([NH-])SBr
Reaction energy: 12.3 kcal/mol